Reactions found by calculation (electronic energies, gas phase; reactants and products apart; from a machine-learned potential, ±3 kJ/mol)

CSC(=O)C[CH:1]=[O:2].[SiH4:3] → CSC(=O)C[CH2:1][O:2][SiH3:3] (addition): broken Si3-H4; formed C1-H4, O2-Si3; barrier 142 kJ/mol   ΔE = -181 kJ/mol

CS[C:1](CC=O)=[O:2].[SiH4:3] → CS[CH:1](CC=O)[O:2][SiH3:3] (addition): broken Si3-H4; formed C1-H4, O2-Si3; barrier 172 kJ/mol   ΔE = -124 kJ/mol

C[S:2][C:1](=O)CC=O.[SiH4:3] → C[S:2][SiH3:3].O=CC[CH:1]=O (exchange): broken C1-S2, Si3-H4; formed C1-H4, S2-Si3; barrier 193 kJ/mol   ΔE = -29 kJ/mol

CS[C:1](C[CH:3]=[O:4])=[O:2].[SiH4:5] → CS[C@@H:1]1C[C@@H:3]([O:4][SiH3:5])[O:2]1 (two become one): broken Si5-H6; formed C1-H6, O2-C3, O4-Si5; barrier 205 kJ/mol   ΔE = -87 kJ/mol

CC(C)(C)C[C:1](=O)[S:2]C.[CH:3]#[N:4] → CC(C)(C)C[C:1](=O)/[N:4]=[CH:3]\[S:2]C (two become one): broken C1-S2; formed C1-N4, S2-C3; barrier 188 kJ/mol   ΔE = -25 kJ/mol

CSC([CH2:1]C(C)(C)C)=[O:2].[CH:3]#[N:4] → CS/C(=[CH:1]/C(C)(C)C)[O:2][CH:3]=[NH:4] (addition): broken C1-H5; formed O2-C3, H5-N4; barrier 194 kJ/mol   ΔE = +60 kJ/mol

CC1(C)CN[C:2](=[CH2:1])C1C[SH:3] → CC1(C)CN[C@@:2]2([CH3:1])[C@@H]1C[S:3]2 (rearrangement): broken S3-H4; formed C1-H4, C2-S3; barrier 100 kJ/mol   ΔE = -17 kJ/mol

CC1(C)C[NH:3][C:2](=[CH2:1])C1CS → CC1(C)C[N:3]2[CH2:1][C@H:2]2[C@@H]1CS (rearrangement): broken N3-H4; formed C1-N3, C2-H4; barrier 328 kJ/mol   ΔE = +77 kJ/mol

C=C1[NH:1]CC(C)(C)[CH:2]1CS → C=C1[NH2+:1]CC(C)(C)[C-:2]1CS (hydrogen shift): broken C2-H3; formed N1-H3; barrier 329 kJ/mol   ΔE = +219 kJ/mol